Computed reactions, easiest found (gas phase, electronic energies; reactants and products apart; closed-shell steps only)

Reactant: C[C@](N)(C=O)[C@H](N)CN
Product: C[C@]1(N)[C@@H](O)NC[C@H]1N
Barrier: 145 ± 3 kJ/mol
Reaction energy: -44 ± 3 kJ/mol

Reactant: C[C@](N)(C=O)[C@H](N)CN
Product: CC([NH3+])(C=O)[C-](N)CN
Barrier: 299 ± 3 kJ/mol
Reaction energy: 250 ± 3 kJ/mol

Reactant: C[C@](N)(C=O)[C@H](N)CN
Product: C=C(N)C(C)(N)C=O.N
Barrier: 301 ± 3 kJ/mol
Reaction energy: 35 ± 3 kJ/mol

Reactant: C[C@](N)(C=O)[C@H](N)CN
Product: C[C@@H](N)[C@H](N)CNC=O
Barrier: 332 ± 3 kJ/mol
Reaction energy: -57 ± 3 kJ/mol

Reactant: C[C@](N)(C=O)[C@H](N)CN
Product: C=N.CC(N)(C=O)CN
Barrier: 450 ± 3 kJ/mol
Reaction energy: 101 ± 3 kJ/mol

Reactant: O=CCC(=O)c1ccncc1
Product: C=C(O)c1ccncc1.[C-]#[O+]
Barrier: 177 ± 3 kJ/mol
Reaction energy: 33 ± 3 kJ/mol

Reactant: O=CCC(=O)c1ccncc1
Product: O=C1C[C@H]2O[C@H]3C=C1[C@@H]2C=N3
Barrier: 239 ± 3 kJ/mol
Reaction energy: 178 ± 3 kJ/mol

Reactant: O=CCC(=O)c1ccncc1
Product: O=C/C=C(\O)c1ccncc1
Barrier: 245 ± 3 kJ/mol
Reaction energy: -22 ± 3 kJ/mol

Reactant: O=CCC(=O)c1ccncc1
Product: O=C(/C=C/O)c1ccncc1
Barrier: 254 ± 3 kJ/mol
Reaction energy: 12 ± 3 kJ/mol

Reactant: O=CCC(=O)c1ccncc1
Product: O=C1C=COC12C=CN=CC2
Barrier: 307 ± 3 kJ/mol
Reaction energy: 89 ± 3 kJ/mol

Reactant: O=CCC(=O)c1ccncc1
Product: O=C1CC(=O)C2C=NCC=C12
Barrier: 330 ± 3 kJ/mol
Reaction energy: 46 ± 3 kJ/mol

Reactant: O=CCC(=O)c1ccncc1
Product: O=C=CC=O.c1ccncc1
Barrier: 346 ± 3 kJ/mol
Reaction energy: 92 ± 3 kJ/mol

Reactant: O=CCC(=O)c1ccncc1
Product: O=C1C[C@H]2O[C@@H]3C=N[C@H]2C=C13
Barrier: 349 ± 4 kJ/mol
Reaction energy: 310 ± 3 kJ/mol

Reactant: O=CCC(=O)c1ccncc1
Product: O=C1CC(=O)C2C=C1CC=N2
Barrier: 367 ± 3 kJ/mol
Reaction energy: 236 ± 3 kJ/mol

Reactant: O=CCC(=O)c1ccncc1
Product: O=C1C=COC2CN=CC=C12
Barrier: 456 ± 3 kJ/mol
Reaction energy: 89 ± 3 kJ/mol

Reactant: FSC1NO1.O/C(F)=C(\O)S
Product: ON[CH-][S+](F)O/C(F)=C(\O)S
Barrier: 110 ± 3 kJ/mol
Reaction energy: -69 ± 3 kJ/mol

Reactant: C=C1O[C@](C)(N)[C@H]1CCl
Product: C=C([O-])C(CCl)C(C)=[NH2+]
Barrier: 104 ± 3 kJ/mol
Reaction energy: 89 ± 3 kJ/mol

Reactant: C=NC(C)(F)C(=O)O
Product: CC1=NCOC1(O)F
Barrier: 178 ± 3 kJ/mol
Reaction energy: -13 ± 2 kJ/mol

Reactant: C=NC(C)(F)C(=O)O
Product: C/N=C(/C)F.O=C=O
Barrier: 212 ± 2 kJ/mol
Reaction energy: -61 ± 2 kJ/mol

Reactant: C=NC(C)(F)C(=O)O
Product: C=NC(=C)C(=O)O.F
Barrier: 223 ± 2 kJ/mol
Reaction energy: 61 ± 2 kJ/mol

Reactant: C=NC(C)(F)C(=O)O
Product: C/N=C(\C)F.O=C=O
Barrier: 225 ± 2 kJ/mol
Reaction energy: -57 ± 2 kJ/mol

Reactant: C=NC(C)(F)C(=O)O
Product: C#N.CC(F)=C(O)O
Barrier: 266 ± 3 kJ/mol
Reaction energy: 131 ± 2 kJ/mol

Reactant: C#CCC(=O)CC(=O)NC(C)=O
Product: C#CCC1(O)CC(=O)N=C(C)O1
Barrier: 207 ± 4 kJ/mol
Reaction energy: 44 ± 4 kJ/mol

Reactant: C#CCC(=O)CC(=O)NC(C)=O
Product: C=C=C.CC(=O)NC(=O)C=C=O
Barrier: 284 ± 4 kJ/mol
Reaction energy: 130 ± 4 kJ/mol

Reactant: C#CCC(=O)CC(=O)NC(C)=O
Product: C.C#CCC(=O)CC(=O)N=C=O
Barrier: 386 ± 4 kJ/mol
Reaction energy: 87 ± 4 kJ/mol

Reactant: C=C=NC1(C)CS1
Product: C=C1N=C(C)CS1
Barrier: 119 ± 2 kJ/mol
Reaction energy: -136 ± 2 kJ/mol

Reactant: C=C=NC1(C)CS1
Product: C=C(C)SCC#N
Barrier: 168 ± 2 kJ/mol
Reaction energy: -95 ± 2 kJ/mol

Reactant: C=C=NC1(C)CS1
Product: C#C/N=C(/C)CS
Barrier: 190 ± 2 kJ/mol
Reaction energy: 38 ± 2 kJ/mol

Reactant: C=C=NC1(C)CS1
Product: C=C/N=C(/C)C=S
Barrier: 202 ± 9 kJ/mol
Reaction energy: -22 ± 2 kJ/mol

Reactant: C=C=NC1(C)CS1
Product: CC#N.CC1=CS1
Barrier: 216 ± 2 kJ/mol
Reaction energy: 91 ± 2 kJ/mol

Reactant: C=C=NC1(C)CS1
Product: C=C=NC(=C)CS
Barrier: 222 ± 2 kJ/mol
Reaction energy: 12 ± 2 kJ/mol

Reactant: COCC(=O)CC(=O)CCO
Product: C=C(O)CC(=O)COC.C=O
Barrier: 173 ± 2 kJ/mol
Reaction energy: 123 ± 2 kJ/mol

Reactant: COCC(=O)CC(=O)CCO
Product: COCC(=O)/C=C(/O)CCO
Barrier: 241 ± 2 kJ/mol
Reaction energy: 25 ± 2 kJ/mol

Reactant: COCC(=O)CC(=O)CCO
Product: COC/C(O)=C\C(=O)CCO
Barrier: 258 ± 2 kJ/mol
Reaction energy: -2 ± 2 kJ/mol

Reactant: COCC(=O)CC(=O)CCO
Product: C=CC(=O)CC(=O)COC.O
Barrier: 260 ± 2 kJ/mol
Reaction energy: 56 ± 2 kJ/mol

Reactant: COCC(=O)CC(=O)CCO
Product: COC/C(O)=C/C(=O)CCO
Barrier: 260 ± 2 kJ/mol
Reaction energy: -10 ± 2 kJ/mol

Reactant: COCC(=O)CC(=O)CCO
Product: CO[C@H]1O[C@@H](CCO)CC1=O
Barrier: 310 ± 2 kJ/mol
Reaction energy: -5 ± 2 kJ/mol

Reactant: COCC(=O)CC(=O)CCO
Product: C=O.COCC(=O)CC(C)=O
Barrier: 398 ± 2 kJ/mol
Reaction energy: 81 ± 2 kJ/mol

Reactant: CNOC(CN)C(C)=S
Product: CC(=S)C(=O)CN.CN
Barrier: 222 ± 3 kJ/mol
Reaction energy: -114 ± 3 kJ/mol

Reactant: CNOC(CN)C(C)=S
Product: C=N.CC(=S)C(O)CN
Barrier: 249 ± 3 kJ/mol
Reaction energy: -79 ± 3 kJ/mol

Reactant: CNOC(CN)C(C)=S
Product: C=C(ONC)C(C)=S.N
Barrier: 259 ± 3 kJ/mol
Reaction energy: 51 ± 3 kJ/mol

Reactant: CC(C)C(=O)CC(=O)B(O)O
Product: CC(C)C(=O)CC1(O)OB1O
Barrier: 208 ± 3 kJ/mol
Reaction energy: 149 ± 3 kJ/mol

Reactant: CC(C)C(=O)CC(=O)B(O)O
Product: CC(C)C(=O)/C=C(/O)B(O)O
Barrier: 261 ± 3 kJ/mol
Reaction energy: 22 ± 3 kJ/mol

Reactant: CC(C)C(=O)CC(=O)B(O)O
Product: CC(C)=C(O)CC(=O)B(O)O
Barrier: 309 ± 3 kJ/mol
Reaction energy: 41 ± 3 kJ/mol

Reactant: CC(C)C(=O)CC(=O)B(O)O
Product: CCC.O=C=CC(=O)B(O)O
Barrier: 372 ± 3 kJ/mol
Reaction energy: 90 ± 3 kJ/mol

Reactant: CCN/C(=C(\C)N)C(N)S
Product: CCN/C(=C(\C)N)C([NH3+])[S-]
Barrier: 125 ± 3 kJ/mol
Reaction energy: 61 ± 3 kJ/mol

Reactant: CCN/C(=C(\C)N)C(N)S
Product: CCN/C(=C\S)C(C)=N.N
Barrier: 160 ± 3 kJ/mol
Reaction energy: 21 ± 3 kJ/mol

Reactant: CCN/C(=C(\C)N)C(N)S
Product: CCN[C@H](C(C)=N)[C@@H]([NH3+])[S-]
Barrier: 171 ± 3 kJ/mol
Reaction energy: 44 ± 3 kJ/mol

Reactant: CCN/C(=C(\C)N)C(N)S
Product: [CH2-]/C([NH3+])=C(\NCC)C(N)S
Barrier: 307 ± 3 kJ/mol
Reaction energy: 215 ± 3 kJ/mol

Reactant: C=CCCC(C)(C)CO
Product: CC(C)(CO)CC1CC1
Barrier: 313 ± 9 kJ/mol
Reaction energy: 22 ± 2 kJ/mol

Reactant: C=CCCC(C)(C)CO
Product: CC1(C)CCCCOC1
Barrier: 330 ± 2 kJ/mol
Reaction energy: -42 ± 2 kJ/mol

Reactant: C=CCCC(C)(C)CO
Product: C=CCCC(C)C.C=O
Barrier: 399 ± 2 kJ/mol
Reaction energy: 82 ± 2 kJ/mol

Reactant: C=CCCC(C)(C)CO
Product: C=CCCCC(C)(C)O
Barrier: 414 ± 2 kJ/mol
Reaction energy: -18 ± 2 kJ/mol

Reactant: C=CCCC(C)(C)CO
Product: CC1(C)CCCCC1O
Barrier: 433 ± 2 kJ/mol
Reaction energy: -103 ± 2 kJ/mol